Calculated reaction path (gas phase, electronic energies; from a machine-learned potential, ±0.4 kcal/mol)

CO[C@@H]1C[C@H]1N → COCCC=N

Reactant (Å):
C -0.095 0.815 -2.116
O -0.647 1.164 -0.863
C -0.608 0.093 0.022
C -0.542 0.448 1.471
C 0.653 -0.171 0.801
N 1.070 -1.486 1.202
H -0.653 -0.006 -2.575
H -0.163 1.692 -2.752
H 0.951 0.517 -2.015
H -1.202 -0.769 -0.270
H -0.496 1.499 1.708
H -1.098 -0.164 2.167
H 1.469 0.509 0.593
H 1.337 -2.047 0.405
H 0.323 -1.972 1.678

Transition state (Å), 52.6 kcal/mol above it:
C -1.350 0.635 -2.055
O -1.189 0.855 -0.667
C -0.265 0.023 -0.090
C 0.301 0.621 1.239
C 1.407 -0.330 1.408
N 0.900 -1.565 1.401
H -1.674 -0.390 -2.247
H -2.107 1.328 -2.407
H -0.411 0.817 -2.584
H 0.557 -0.234 -0.781
H 0.617 1.656 1.109
H -0.449 0.564 2.028
H 2.446 -0.116 1.199
H 1.543 -2.309 1.161
H -0.028 -1.432 0.743

Product (Å), at -13.2 kcal/mol:
C -1.563 0.944 -1.937
O -1.072 1.036 -0.621
C -0.121 0.034 -0.352
C 0.334 0.180 1.087
C 1.477 -0.736 1.379
N 1.360 -1.707 2.195
H -2.064 -0.014 -2.106
H -2.278 1.750 -2.074
H -0.756 1.051 -2.667
H 0.732 0.135 -1.038
H 0.646 1.215 1.239
H -0.485 -0.042 1.767
H 2.408 -0.535 0.839
H 2.233 -2.225 2.256
H -0.557 -0.960 -0.511

Changing bonds at start, saddle and product (Å; atoms numbered as listed): C3-C5 1.50, 2.27, 2.48; N6-H15 1.01, 1.15, 3.40; C3-H15 2.81, 1.69, 1.10